Computed reactant, transition state and product (electronic energies, gas phase; from a machine-learned potential, ±2 kJ/mol)

C/C(CO)=C1\CS1 → C=C(CO)C(C)=S

Start (Å)
C 0.043 -1.151 1.058
C 0.028 0.026 0.131
C 0.168 1.387 0.735
O -0.793 1.512 1.780
C -0.078 -0.121 -1.182
C -0.181 -1.053 -2.288
S -0.141 0.755 -2.684
H 0.952 -1.151 1.661
H -0.801 -1.101 1.744
H -0.007 -2.086 0.503
H 1.179 1.499 1.141
H 0.017 2.148 -0.033
H -0.663 2.361 2.203
H 0.701 -1.601 -2.596
H -1.130 -1.531 -2.485

Saddle point (Å), 231 kJ/mol above the start
C -0.987 -0.780 0.529
C 0.026 -0.071 -0.188
C 0.830 -0.612 -1.301
O 0.161 -1.713 -1.888
C 0.251 1.231 0.319
C -0.253 1.343 1.688
S 1.008 2.508 -0.433
H -0.931 0.005 1.563
H -0.919 -1.863 0.570
H -2.008 -0.443 0.372
H 1.824 -0.899 -0.939
H 0.976 0.228 -1.997
H 0.670 -2.004 -2.646
H 0.351 0.865 2.456
H -0.700 2.284 1.993

Product (Å), -46 kJ/mol from the start
C -0.793 -1.139 0.400
C 0.030 -0.237 -0.158
C 0.781 -0.555 -1.419
O 0.453 -1.870 -1.836
C 0.225 1.092 0.437
C -0.525 1.428 1.696
S 1.230 2.188 -0.244
H -1.601 1.364 1.527
H -0.924 -2.107 -0.057
H -1.341 -0.921 1.303
H 1.853 -0.454 -1.234
H 0.517 0.180 -2.183
H 0.940 -2.051 -2.639
H -0.273 0.725 2.492
H -0.273 2.433 2.015

Changing bonds at start, saddle and product (Å; atoms numbered as listed): C1-H8 1.09, 1.30, 2.86; C6-S7 1.85, 2.73, 2.72; C6-H8 4.11, 1.51, 1.09


C=C1CC(F)=C1CF → C=C=C(CF)C(=C)F (ring opening)

Start (Å)
C -1.418 -1.374 -0.439
C -0.757 -0.350 0.092
C -1.130 0.749 1.103
C 0.289 1.173 0.847
F 0.977 2.173 1.367
C 0.602 0.208 -0.036
C 1.807 -0.188 -0.796
F 1.531 -0.199 -2.157
H -0.946 -2.020 -1.164
H -2.444 -1.576 -0.166
H -1.343 0.396 2.111
H -1.898 1.445 0.771
H 2.622 0.513 -0.622
H 2.128 -1.192 -0.523

Saddle point (Å), 168 kJ/mol above the start
C -1.544 -1.272 -0.839
C -0.662 -0.546 -0.186
C -1.085 0.952 1.316
C 0.151 1.197 0.706
F 0.753 2.387 0.719
C 0.549 0.102 -0.042
C 1.904 -0.348 -0.451
F 1.971 -0.495 -1.831
H -1.376 -1.507 -1.884
H -2.450 -1.626 -0.371
H -1.175 0.098 1.968
H -1.810 1.747 1.453
H 2.651 0.385 -0.155
H 2.145 -1.316 -0.013

Product (Å), +24 kJ/mol from the start
C -1.207 -2.143 -0.028
C -0.421 -1.102 -0.011
C -1.250 1.745 0.608
C -0.031 1.225 0.571
F 1.006 1.911 1.094
C 0.388 -0.068 0.004
C 1.767 -0.171 -0.576
F 1.864 0.642 -1.697
H -1.893 -2.302 -0.850
H -1.195 -2.866 0.775
H -2.070 1.207 0.161
H -1.425 2.699 1.077
H 2.515 0.172 0.137
H 1.974 -1.194 -0.877

Changing bonds at start, saddle and product (Å; atoms numbered as listed): C2-C3 1.54, 2.16, 3.03